Isomers, calculated energies in kcal/mol (gas phase, no zero-point energy; best shapes found)

| isomer | energy |
|---|---|
| OP(F)c1ccncc1 | 0.0 |
| C=C1N=CC=C1P(O)F | 23.2 ± 0.7 |
| C=C/C(=C\C#N)P(O)F | 26.7 ± 0.7 |
| OP(F)C1=CCN=C=C1 | 70.5 ± 0.7 |
| OP(F)C1=C[C]N=CC1 | 77.5 ± 0.7 |
| OP(F)C1=CC2=NCC12 | 97.3 ± 0.7 |

| isomer | energy |
|---|---|
| CO[C@H]1C[C@@H](O)C=N1 | 0.0 |
| CO/C(C)=N/C=C/O | 2.6 ± 0.6 |
| COC(C)/N=C/C=O | 7.2 ± 0.6 |
| C=C(/N=C/CO)OC | 15.3 ± 0.6 |
| C=C(/N=C\CO)OC | 18.9 ± 0.6 |

| isomer | energy |
|---|---|
| CSC=S | 0.0 |
| S=CCS | 8.4 ± 0.3 |
| C=C(S)S | 8.5 ± 0.3 |
| SC1CS1 | 8.8 ± 0.3 |

| isomer | energy |
|---|---|
| C=C/C=C\C[SiH2]C | 0.0 |
| C=C/C=C(\C)[SiH2]C | 0.3 ± 0.5 |
| C=C(/C=C\C)[SiH2]C | 3.1 ± 0.5 |
| C/C=C/C(C)=[SiH]\C | 17.0 ± 0.5 |
| C/C=C/C1(C)C[SiH2]1 | 20.5 ± 0.5 |
| C/C=C\C1(C)C[SiH2]1 | 22.8 ± 0.5 |

| isomer | energy |
|---|---|
| C=C(S)c1ccco1 | 0.0 |
| c1coc(C2CS2)c1 | 0.7 ± 0.6 |
| S=CCc1ccco1 | 2.9 ± 0.6 |
| S=C/C=C1\CC=CO1 | 9.7 ± 0.6 |

| isomer | energy |
|---|---|
| Cc1coc(C)n1 | 0.0 |
| C=C1COC(C)=N1 | 12.9 ± 0.5 |
| C=C1N=C(C)CO1 | 18.0 ± 0.5 |
| C=C1COC(=C)N1 | 27.7 ± 0.5 |
| C=C(C=O)/N=C/C | 28.5 ± 0.5 |
| CC(=O)N=C1CC1 | 39.7 ± 0.5 |
| C=C=NC(=C)CO | 49.2 ± 0.5 |
| C=C(C[O-])[N+]#CC | 102.4 ± 0.5 |

| isomer | energy |
|---|---|
| CCC(=S)/N=C/C(O)=S | 0.0 |
| C[C@H]1S[C@@]12N=C[C@H](O)S2 | 1.7 ± 0.6 |
| CCC(=S)/N=C\C(O)=S | 3.3 ± 0.6 |
| C=C/C(S)=N\CC(O)=S | 6.9 ± 0.6 |
| CC1S/C1=N/CC(O)=S | 12.0 ± 0.6 |

| isomer | energy |
|---|---|
| C=C(C)C(C=O)(OC)C(C)=O | 0.0 |
| C=C1COCC1(OC)C(C)=O | 1.1 ± 0.5 |
| COC1(C=O)C(=O)CC1(C)C | 1.7 ± 0.5 |
| C=C(C)[C@]1(OC)C(=C)O[C@@H]1O | 20.5 ± 0.4 |

| isomer | energy |
|---|---|
| CC(=O)NC1CS1 | 0.0 |
| C=C(S)NC(C)=O | 0.1 ± 0.5 |
| CC(=O)SCC=N | 2.6 ± 0.5 |
| C/C(O)=N\C1CS1 | 9.9 ± 0.5 |
| C=C(O)NC1CS1 | 22.9 ± 0.5 |

| isomer | energy |
|---|---|
| CC/C=C1/COC1=O | 0.0 |
| CCC#CC(=O)OC | 14.7 ± 0.3 |
| CC=C=C=C(O)OC | 45.0 ± 0.3 |
| COC(O)=C=C1CC1 | 59.6 ± 0.3 |